Isomers by computed energy, kJ/mol (electronic energies, gas phase; best shapes found; from a machine-learned potential, ±3 kJ/mol)

isomer,energy
CN/C(N)=C\C(=S)ON,0
CNC(=N)CC(=S)ON,8
C/N=C(/N)CC(=S)ON,19